Lowest calculated barriers found (gas phase, electronic energies; relative to separate molecules; products apart, ions in contact; closed-shell steps only)

From FC1=CC=NC1.OC1=COO1
1. O[C@@]12OO[C@@H]1N1C=C[C@@]2(F)C1; barrier 21.9 ± 0.8 kcal/mol   ΔE = -22.6 ± 0.8 kcal/mol


From C=C1CN=C(C#N)C1
1. N#CC1=N[C@@H]2C[C@@H]2C1; barrier 67.5 ± 2.1 kcal/mol   ΔE = 5.5 ± 0.6 kcal/mol
2. CC1=CN=C(C#N)C1; barrier 106.1 ± 2.1 kcal/mol   ΔE = -7.0 ± 0.6 kcal/mol


From C[SiH2]C1OCNO1
1. C=[NH+][O-].C[SiH2]C=O; barrier 29.4 ± 0.5 kcal/mol   ΔE = 24.4 ± 0.5 kcal/mol
2. C=N.C[SiH2]OC=O; barrier 39.4 ± 0.5 kcal/mol   ΔE = -61.0 ± 0.5 kcal/mol
3. C[SiH]1CONCO1; barrier 39.9 ± 0.5 kcal/mol   ΔE = -37.1 ± 0.5 kcal/mol


From CCOC(Br)Br.OC#CC(F)=S
1. CCOC(Br)Br.O=C=CC(F)=S; barrier 21.3 ± 0.9 kcal/mol   ΔE = -37.0 ± 0.8 kcal/mol


From FC1=N[C@@H]2S[C@H]2CO1
1. C=CS/C=N/C(=O)F; barrier 12.0 ± 0.6 kcal/mol   ΔE = -43.5 ± 0.6 kcal/mol
2. FC1=[O+]CC([S-])C=N1; barrier 14.7 ± 2.1 kcal/mol   ΔE = 6.3 ± 2.1 kcal/mol
3. FC1=NC(C=S)CO1; barrier 42.9 ± 2.1 kcal/mol   ΔE = -34.6 ± 0.6 kcal/mol


From C[C@@H](OCS)O[C@H](Cl)Br
1. C/C=[O+]/CS.O=CCl.[Br-]; barrier 23.3 ± 0.7 kcal/mol   ΔE = 20.2 ± 0.7 kcal/mol
2. C=S.C[C@@H](O)O[C@H](Cl)Br; barrier 44.9 ± 0.6 kcal/mol   ΔE = 17.5 ± 0.6 kcal/mol
3. C=COC(Cl)Br.OCS; barrier 73.1 ± 0.6 kcal/mol   ΔE = 25.5 ± 0.6 kcal/mol


From CSC[Si](C)(C)C(=O)O
1. CSC[Si](C)(C)O.[C-]#[O+]; barrier 35.9 ± 0.6 kcal/mol   ΔE = -16.3 ± 0.6 kcal/mol
2. C[Si]1(C)CSCC1(O)O; barrier 79.3 ± 0.6 kcal/mol   ΔE = 9.9 ± 0.6 kcal/mol


From COCC([SiH3])N(C)O
1. C=CN(C)O.CO[SiH3]; barrier 37.5 ± 0.6 kcal/mol   ΔE = -10.8 ± 0.6 kcal/mol
2. C=NC([SiH3])COC.O; barrier 57.4 ± 0.6 kcal/mol   ΔE = -22.6 ± 0.6 kcal/mol
3. COCC[SiH2]N(C)O; barrier 75.2 ± 0.6 kcal/mol   ΔE = -24.6 ± 0.6 kcal/mol


From C=C/C(=N/C)SC(=O)O
1. C=CC(=S)NC.O=C=O; barrier 32.5 ± 0.6 kcal/mol   ΔE = -20.1 ± 0.6 kcal/mol
2. C=C/C(S)=N/C.O=C=O; barrier 39.1 ± 0.6 kcal/mol   ΔE = -8.5 ± 0.6 kcal/mol
3. C/N=C1\SC(=O)OC1C; barrier 55.2 ± 0.6 kcal/mol   ΔE = -16.0 ± 0.6 kcal/mol
4. C=CC(=S)N=C.O=CO; barrier 56.2 ± 0.6 kcal/mol   ΔE = 21.9 ± 0.6 kcal/mol
5. C=CC1(N=C)SC1(O)O; barrier 61.8 ± 0.7 kcal/mol   ΔE = 28.3 ± 0.6 kcal/mol


From C=CC(Br)=C=O.FC(=S)/N=C\Cl
1. O=C=C(Br)[C@@H]1C[C@@H](Cl)N=C(F)S1; barrier 13.8 ± 0.8 kcal/mol   ΔE = -39.1 ± 0.9 kcal/mol
2. O=C1SC(F)(/N=C\Cl)CC=C1Br; barrier 15.4 ± 0.8 kcal/mol   ΔE = -45.2 ± 0.8 kcal/mol
3. O=C=C(Br)[C@@H]1CSC(F)=N[C@@H]1Cl; barrier 17.7 ± 0.8 kcal/mol   ΔE = -38.2 ± 0.9 kcal/mol
4. O=C1C(Br)=CCC(Cl)N1C(F)=S; barrier 21.6 ± 0.8 kcal/mol   ΔE = -56.8 ± 0.8 kcal/mol
5. C=C[C@@](Br)(C(=O)F)[C@H](Cl)N=C=S; barrier 26.4 ± 0.8 kcal/mol   ΔE = -45.6 ± 0.8 kcal/mol
6. O=C1C(Br)=CCN(C(F)=S)C1Cl; barrier 26.6 ± 0.9 kcal/mol   ΔE = -50.6 ± 0.8 kcal/mol


From N=C1C(=O)SC1N
1. N=CC(=N)C(=O)S; barrier 33.2 ± 0.5 kcal/mol   ΔE = 2.7 ± 0.5 kcal/mol
2. N=CC(=N)C(O)=S; barrier 34.5 ± 0.5 kcal/mol   ΔE = 9.4 ± 0.5 kcal/mol
3. N=C=C=O.NC=S; barrier 52.4 ± 0.5 kcal/mol   ΔE = 52.4 ± 0.5 kcal/mol
4. N=C(C=O)C(N)=S; barrier 72.1 ± 0.5 kcal/mol   ΔE = -4.6 ± 0.5 kcal/mol


From COP(CN)SC
1. C.COP(=S)=CN; barrier 61.8 ± 2.1 kcal/mol   ΔE = 19.1 ± 0.5 kcal/mol
2. COP(N)CSC; barrier 61.9 ± 0.5 kcal/mol   ΔE = -4.5 ± 0.5 kcal/mol
3. C=O.CSPCN; barrier 75.1 ± 0.5 kcal/mol   ΔE = 33.4 ± 0.5 kcal/mol